Computed reactions and barriers (electronic energies, gas phase; reactants and products apart; ±2 kJ/mol)

reactant: CP(C)[CH:1]=[C:2]=O.[ClH:3]
product: CP(C)[CH2:1][C:2](=O)[Cl:3]
bonds: broken Cl3–H4; formed C1–H4, C2–Cl3
barrier: 68 kJ/mol
reaction energy: -101 kJ/mol

reactant: CP(C)C=[C:1]=[O:2].[ClH:3]
product: CP(C)/C=[C:1](\[OH:2])[Cl:3]
bonds: broken Cl3–H4; formed C1–Cl3, O2–H4
barrier: 162 kJ/mol
reaction energy: -32 kJ/mol

reactant: CP(C)[CH:1]=[C:2]=O.[ClH:3]
product: CP(C)[CH2:1][Cl:3].[O+]#[C-:2]
bonds: broken C1–C2, Cl3–H4; formed C1–Cl3, C1–H4
barrier: 174 kJ/mol
reaction energy: -46 kJ/mol

reactant: COc1ccc(C=[C:1]=[O:2])cc1.[ClH:3]
product: COc1ccc(/C=[C:1](/[OH:2])[Cl:3])cc1
bonds: broken Cl3–H4; formed C1–Cl3, O2–H4
barrier: 157 kJ/mol
reaction energy: -35 kJ/mol

reactant: COc1ccc([CH:1]=[C:2]=O)cc1.[ClH:3]
product: COc1ccc([CH2:1][Cl:3])cc1.[O+]#[C-:2]
bonds: broken C1–C2, Cl3–H4; formed C1–Cl3, C1–H4
barrier: 162 kJ/mol
reaction energy: -61 kJ/mol

reactant: COc1ccc(C=C=O)[cH:1][cH:2]1.[ClH:3]
product: COC1=CC=C(C=C=O)[CH:1]([Cl:3])[CH2:2]1
bonds: broken Cl3–H4; formed C1–Cl3, C2–H4
barrier: 173 kJ/mol
reaction energy: +41 kJ/mol

reactant: N#CC[CH:1]=[C:2]=O.[ClH:3]
product: N#CC[CH2:1][C:2](=O)[Cl:3]
bonds: broken Cl3–H4; formed C1–H4, C2–Cl3
barrier: 86 kJ/mol
reaction energy: -128 kJ/mol

reactant: O=C=CC[C:1]#[N:2].[ClH:3]
product: O=C=CC[C:1](=[NH:2])[Cl:3]
bonds: broken Cl3–H4; formed C1–Cl3, N2–H4
barrier: 148 kJ/mol
reaction energy: -27 kJ/mol

reactant: N#CC[CH:1]=[C:2]=O.[ClH:3]
product: N#CC[CH2:1][Cl:3].[O+]#[C-:2]
bonds: broken C1–C2, Cl3–H4; formed C1–Cl3, C1–H4
barrier: 154 kJ/mol
reaction energy: -79 kJ/mol

reactant: N#CCC=[C:1]=[O:2].[ClH:3]
product: N#CC/C=[C:1](/[OH:2])[Cl:3]
bonds: broken Cl3–H4; formed C1–Cl3, O2–H4
barrier: 162 kJ/mol
reaction energy: -46 kJ/mol

reactant: N#CCC=[C:1]=[O:2].[ClH:3]
product: N#CC/C=[C:1](\[OH:2])[Cl:3]
bonds: broken Cl3–H4; formed C1–Cl3, O2–H4
barrier: 167 kJ/mol
reaction energy: -49 kJ/mol